Isomers, calculated energies in kJ/mol (electronic energies, gas phase; best shapes found; ±3 kJ/mol)

isomer,energy
C[Si](C)(C)C1=CCOC1,0
C[Si](C)(C)C=C1COC1,93
COCC#C[Si](C)(C)C,101

---

isomer,energy
C=CS/C(=C/C)C(C)=O,0
C=CSC1=C(C)OCC1,1
C=CS/C(C=C)=C(\C)O,35
CC=C=C(C)OCC=S,138